Computed reactions and their energies (gas phase, electronic energies; closed-shell steps only; ±0.4 kcal/mol)

C=C(C)[CH-]C#N
→ C=C([CH2-])CC#N: ΔE = +22.9 kcal/mol
→ [CH-]=C(C)CC#N: ΔE = +37.4 kcal/mol
→ C=C([CH2-])C=C=N: ΔE = +53.8 kcal/mol
→ Cc1c[c-][nH]c1: ΔE = +27.5 kcal/mol
→ C=C(C)[C-]=C=N: ΔE = +34.8 kcal/mol